Substituent effects on [R]C1=CC(=O)NC1=O with hydrogen cyanide (addition), computed (gas phase, no zero-point energy; relative to separate molecules; lowest routes found; ±4 kJ/mol)

R = allyl: C#N.C=CCC1=CC(=O)NC1=O → C=CCC1=CC(OC=N)=NC1=O

R,barrier / kJ/mol,reaction energy / kJ/mol
dihydroxyboryl,140,67
allyl,146,68
dimethylamino,136,60
trifluoromethyl,139,66
cyano,137,64
cyclobutyl,142,68